Reactions found by calculation (gas phase, electronic energies; reactants and products apart; closed-shell steps only)

reactant: F[C@@:2]1([OH:1])[C@H]2COC[N:3]1C2
product: F[C:2](C1COC[NH:3]C1)=[O:1]
bonds: broken O1–H4, C2–N3; formed N3–H4
reaction energy: -25 ± 1 kcal/mol
barrier: 40 ± 1 kcal/mol

reactant: F[C@:2]1([OH:1])N2COC[C@H:3]1C2
product: F[C:2](N1COC[CH2:3]C1)=[O:1]
bonds: broken O1–H4, C2–C3; formed C3–H4
reaction energy: -36 ± 1 kcal/mol
barrier: 69 ± 1 kcal/mol

reactant: N#C[C:1]1(C(=O)C=O)[CH:2]=[N:3]1
product: N#C[C:1](C(=O)C=O)=[C:2]=[NH:3]
bonds: broken C1–N3, C2–H4; formed N3–H4
reaction energy: -24 ± 1 kcal/mol
barrier: 42 ± 1 kcal/mol

reactant: N#C[C:1]1(C(C=O)=[O:2])N=[CH:3]1
product: N#C/[C:1]([N+]#[C-:3])=C(\C=O)[OH:2]
bonds: broken C1–C3, C3–H4; formed O2–H4
reaction energy: -17 ± 1 kcal/mol
barrier: 43 ± 1 kcal/mol

reactant: N#C[C:1]1(C(=O)C=O)N=[CH:2]1
product: N#C[CH:1]([N+]#[C-:2])C(=O)C=O
bonds: broken C1–C2, C2–H3; formed C1–H3
reaction energy: -8 ± 1 kcal/mol
barrier: 47 ± 1 kcal/mol

reactant: C[C:3](C)([CH:2]([SiH3])C(O)=[CH2:1])[NH2:4]
product: C[C:3](C)=[NH:4].O/C([CH3:1])=[CH:2]\[SiH3]
bonds: broken C2–C3, N4–H5; formed C1–H5
reaction energy: +12 ± 1 kcal/mol
barrier: 47 ± 1 kcal/mol

reactant: CC(C)(N)C([SiH3])C(=[CH2:1])[OH:2]
product: CC(C)(N)C([SiH3])C([CH3:1])=[O:2]
bonds: broken O2–H3; formed C1–H3
reaction energy: -12 ± 1 kcal/mol
barrier: 55 ± 1 kcal/mol

reactant: CC(C)(C([SiH3])[C:2](O)=[CH2:1])[NH2:3]
product: CC1(C)[C@@H]([SiH3])[C@@:2](O)([CH3:1])[NH:3]1
bonds: broken N3–H4; formed C1–H4, C2–N3
reaction energy: +2 ± 1 kcal/mol
barrier: 70 ± 1 kcal/mol

reactant: CC(C)(C([SiH3])[C:2](O)=[CH2:1])[NH2:3]
product: CC1(C)[C@@H]([SiH3])[C@:2](O)([CH3:1])[NH:3]1
bonds: broken N3–H4; formed C1–H4, C2–N3
reaction energy: +2 ± 1 kcal/mol
barrier: 71 ± 1 kcal/mol

reactant: C=C(O)C([SiH3])[C:1](C)([CH3:2])[NH2:3]
product: C=C(O)C([SiH3])[C:1](C)=[NH:3].[CH4:2]
bonds: broken C1–C2, N3–H4; formed C2–H4
reaction energy: +14 ± 1 kcal/mol
barrier: 85 ± 2 kcal/mol

reactant: C=[C:1]([OH:2])[CH:3]([SiH3])C(C)(C)N
product: C=[C:1]=[O:2].CC(C)(N)[CH2:3][SiH3]
bonds: broken C1–C3, O2–H4; formed C3–H4
reaction energy: +18 ± 1 kcal/mol
barrier: 90 ± 1 kcal/mol

reactant: C[C@H]1CS[C@H:1]([O:2][NH2:3])/C1=[CH:4]\N
product: CC1CS[CH:1]=C1[CH2:4]N.[O:2]=[NH:3]
bonds: broken C1–O2, N3–H5; formed C4–H5
reaction energy: +30 ± 2 kcal/mol
barrier: 47 ± 1 kcal/mol

reactant: C/[C:1](Cl)=[CH:2]\CF.Cc1nc(=N)n([OH:3])[nH]1
product: Cc1nc(=N)n([O:3][C@H:2](CF)[C@@H:1](C)Cl)[nH]1
bonds: broken O3–H4; formed C1–H4, C2–O3
reaction energy: -16 ± 1 kcal/mol
barrier: 50 ± 2 kcal/mol

reactant: CO[C:3](C)([O:2]/C=[N:1]/C)[CH3:4]
product: CO[C:3](C)=[CH2:4].C[NH:1]C=[O:2]
bonds: broken O2–C3, C4–H5; formed N1–H5
reaction energy: +2 ± 1 kcal/mol
barrier: 38 ± 1 kcal/mol

reactant: CO[C:3](C)(C)[O:2]/C=[N:1]/C
product: CO[C:3](C)(C)[N:1](C)C=[O:2]
bonds: broken O2–C3; formed N1–C3
reaction energy: -14 ± 1 kcal/mol
barrier: 43 ± 1 kcal/mol

reactant: C/N=C/O[C:1](C)([CH3:2])[O:3]C
product: C/N=C/O[C:1](C)=[CH2:2].C[OH:3]
bonds: broken C1–O3, C2–H4; formed O3–H4
reaction energy: +22 ± 1 kcal/mol
barrier: 71 ± 1 kcal/mol

reactant: CC(C)(O/[CH:2]=[N:1]/C)O[CH3:3]
product: CC1(C)O[CH:2]([NH:1]C)[CH2:3]O1
bonds: broken C3–H4; formed N1–H4, C2–C3
reaction energy: -11 ± 1 kcal/mol
barrier: 92 ± 1 kcal/mol

reactant: CO[C@H:1]1O[C@H]2C[C@@H]1[NH:2]CO2
product: CO[C-:1]1O[C@H]2C[C@@H]1[NH2+:2]CO2
bonds: broken C1–H3; formed N2–H3
reaction energy: +77 ± 1 kcal/mol
barrier: 78 ± 1 kcal/mol

reactant: CO[C@H]1O[C@@H]2OC[NH:3][C@H:2]1[CH2:1]2
product: CO[C@H]1O[C@@H]([CH3:1])OC[N:3]=[CH:2]1
bonds: broken C1–C2, N3–H4; formed C1–H4
reaction energy: +14 ± 1 kcal/mol
barrier: 105 ± 1 kcal/mol

reactant: CO[C@H:1]1O[C@H]2C[C@@H:2]1[NH:3]CO2
product: CO[CH2:1]OC1C[CH:2]=[N:3]CO1
bonds: broken C1–C2, N3–H4; formed C1–H4
reaction energy: +14 ± 1 kcal/mol
barrier: 105 ± 1 kcal/mol

reactant: N#Cc1ccc([CH2:1][C:2](=O)[O:3]C=[CH2:4])cc1
product: C(=[O:3])[CH3:4].N#Cc1ccc([CH:1]=[C:2]=O)cc1
bonds: broken C1–H5, C2–O3; formed C4–H5
reaction energy: +24 ± 1 kcal/mol
barrier: 64 ± 1 kcal/mol

reactant: N#Cc1ccc(CC(=O)[O:1][CH:2]=[CH2:3])cc1
product: N#Cc1ccc(CC(=O)[OH:1])cc1.[CH:2]#[CH:3]
bonds: broken O1–C2, C3–H4; formed O1–H4
reaction energy: +30 ± 1 kcal/mol
barrier: 85 ± 1 kcal/mol

reactant: C1NC[C:2]2=[CH:1]NN12.OC(O)C([CH3:3])=[O:4]
product: OC(O)C(=[CH2:3])[O:4][C:2]12CNCN1N[CH2:1]2
bonds: broken C3–H5; formed C1–H5, C2–O4
reaction energy: -19 ± 1 kcal/mol
barrier: 34 ± 1 kcal/mol

reactant: C1NC[C:2]2=[CH:1]NN12.CC(=[O:3])[CH:4](O)O
product: CC([O:3][C:2]12CNCN1N[CH2:1]2)=[C:4](O)O
bonds: broken C4–H5; formed C1–H5, C2–O3
reaction energy: -24 ± 1 kcal/mol
barrier: 36 ± 1 kcal/mol

reactant: O/C(=[CH:1]\O)[CH2:2][Cl:3]
product: OC([CH:1](O)[Cl:3])=[CH2:2]
bonds: broken C2–Cl3; formed C1–Cl3
reaction energy: +1 ± 1 kcal/mol
barrier: 45 ± 1 kcal/mol

reactant: O/C(=C\[OH:1])[CH2:2][Cl:3]
product: OC(C=[O:1])=[CH2:2].[ClH:3]
bonds: broken O1–H4, C2–Cl3; formed Cl3–H4
reaction energy: +5 ± 1 kcal/mol
barrier: 51 ± 1 kcal/mol

reactant: O/[CH:1]=[C:2](\O)CCl
product: O[C:1][CH:2](O)CCl
bonds: broken C1–H3; formed C2–H3
reaction energy: +45 ± 1 kcal/mol
barrier: 68 ± 1 kcal/mol

reactant: O/C(=[CH:1]\O)[CH2:2]Cl
product: O/C([CH2:1]O)=[CH:2]\Cl
bonds: broken C2–H3; formed C1–H3
reaction energy: +2 ± 1 kcal/mol
barrier: 71 ± 1 kcal/mol

reactant: C[NH+:2]1[BH2-]C1[NH2:1]
product: C[N:2]1[BH2-]C1[NH3+:1]
bonds: broken N2–H3; formed N1–H3
reaction energy: +31 ± 1 kcal/mol
barrier: 41 ± 1 kcal/mol

reactant: C[NH+:2]1C(N)[BH2-:1]1
product: C[N:2]1C(N)[BH:1]1.[H:3][H:4]
bonds: broken B1–H3, N2–H4; formed H3–H4
reaction energy: +31 ± 1 kcal/mol
barrier: 54 ± 1 kcal/mol

reactant: C/[C:3](O)=C(/O)[SH:4].CC=C=C[CH:1]=[S:2]
product: CC=C=C[C@@H:1]([SH:2])[C@@:3](C)(O)C(O)=[S:4]
bonds: broken S4–H5; formed C1–C3, S2–H5
reaction energy: -28 ± 1 kcal/mol
barrier: 7 ± 1 kcal/mol

reactant: C/[C:3](O)=C(/O)[SH:4].CC=[C:1]=[CH:2]C=S
product: C/C=[C:1](/[CH2:2]C=S)[C:3](C)(O)C(O)=[S:4]
bonds: broken S4–H5; formed C1–C3, C2–H5
reaction energy: -38 ± 1 kcal/mol
barrier: 21 ± 1 kcal/mol